Isomers by computed energy, kcal/mol (gas phase, no zero-point energy; best shapes found; machine-learned potential, ±0.6 kcal/mol)

CCC(=O)[C@H]([SiH3])[C@@H](S)NC  0.0
CC/C(O)=C(/[SiH3])C(S)NC  13.8
CC/C(O)=C(/[SiH3])C([S-])[NH2+]C  27.6

---

CC1(C#N)CCCSN1  0.0
CC(N)(C#N)CCC=S  7.5
C[C@]12CC[C@H](SN1)C2=N  9.0
C[C@]12NSCC[C@H]1C2=N  37.5
N=C1CC12CCCSN2  40.2
C=CCSNC(C)=C=N  49.7

---

C[C@]1(Br)SNCS[C@H]1O  0.0
C[C@H]1SNCS[C@@]1(O)Br  0.7
CC(SNCS)C(=O)Br  4.9
C=NS[C@H](C)[C@@](O)(S)Br  19.0

---

N=C/N=C\C(F)(N=O)C(=O)F  0.0
N=N/C=C/C(F)(N=O)C(=O)F  17.9
O=N[C@](F)(C(=O)F)[C@@H]1[C@H]2NN21  50.5